Calculated reactions, lowest barriers found (gas phase, no zero-point energy; reactants and products apart; closed-shell steps only; machine-learned potential)

product, barrier, reaction energy (kcal/mol)

Start: C=C(F)NN.C=CCC(N)P
C[C@@H](C/C(F)=N/N)C[C@H](N)P	29.2 ± 0.8	-37.7 ± 0.8  (addition)
NN[C@@H](F)CC/C=C/[C@H](N)P	39.5 ± 0.8	-25.5 ± 0.8  (addition)


Start: C=CC(CC)/C(Br)=C/P
CC[C@@H]1[C@@H](C)[C@@]1(Br)C=P	43.9 ± 0.6	4.4 ± 0.6
CC[C@@H]1[C@H](C)[C@@]1(Br)C=P	50.4 ± 0.7	5.1 ± 0.6
CC[C@@H]1[C@@H](C)[C@]1(Br)C=P	50.9 ± 0.6	5.1 ± 0.6
Br.C=CC(=C=CP)CC	59.4 ± 0.6	26.7 ± 0.7  (loss of hydrogen bromide)


Start: CC(C)[C@@H](O)[C@@H](O)C=O
CC(C)C=O.O/C=C/O	42.0 ± 0.4	29.1 ± 0.4
CC(C)C(O)C=O.[C-]#[O+].[H][H]	69.3 ± 0.4	26.9 ± 0.4
CC(C)C(O)/C(O)=C\O	76.5 ± 0.4	10.5 ± 0.4  ([1,3] hydrogen shift)
CC(C)C(O)C=C=O.O	88.3 ± 0.4	13.8 ± 0.4  (loss of water)


Start: C=C1SC=C(Cl)C1=O
C=C1O/C1=C(\Cl)C=S	73.2 ± 0.6	62.6 ± 0.6  ([1,5] shift of a group)
C=C1S[C]C(Cl)C1=O	73.7 ± 0.6	53.7 ± 0.6  ([1,2] hydrogen shift)
C=C1C(=O)[C@@]2(Cl)S[C@@H]12	82.2 ± 2.1	31.8 ± 0.6
O=C=C1CC(Cl)=CS1	86.0 ± 0.6	15.6 ± 0.6  ([1,3] shift of a group)
C=C1SC#CC1=O.Cl	96.7 ± 0.6	87.9 ± 0.6  (loss of hydrogen chloride)
O=C1C(Cl)=CC12CS2	97.4 ± 2.1	27.9 ± 0.6


Start: O=C[C@@H](O)[C@H](O)c1cccs1
O/C=C\O.O=Cc1cccs1	35.3 ± 0.8	21.1 ± 0.8
O[C@@H]1[C@H](O)O[C@@H]1c1cccs1	52.6 ± 0.8	11.0 ± 0.8
O/C=C1\CC=CS1.O=CC=O	55.5 ± 0.8	42.1 ± 0.8
O[C@H](c1cccs1)[C@@H]1O[C@@H]1O	61.9 ± 0.8	19.4 ± 0.8
O=CC(O)c1cccs1.[C-]#[O+].[H][H]	69.2 ± 0.8	29.1 ± 0.8
O=CC(O)C=O.c1ccsc1	76.7 ± 0.8	18.6 ± 0.8
O.O=C=CC(O)c1cccs1	93.0 ± 0.8	16.5 ± 0.8  (loss of water)


Start: C=C1CP1S.CC1=NC1CS
C[C@@]1(CC2=CP2S)N[C@H]1CS	28.9 ± 0.8	-26.4 ± 0.8  (addition)
C=C1[C@@H](CS)N1[C@@]1(C)CP1S	33.4 ± 0.8	-21.8 ± 0.8  (addition)
C=C1[C@@H](CS)N1C[C@@H]1CP1S	35.9 ± 0.8	-21.6 ± 0.8  (addition)
CC1=N[C@@H]1CS[C@@]1(C)CP1S	46.0 ± 2.1	-34.4 ± 0.8  (addition)
C=C1CC(CS)C(C)=NP1S	54.0 ± 2.3	-76.9 ± 0.8


Start: COCNC(C)(C)O
CC(C)=O.COCN	42.0 ± 0.6	8.5 ± 0.6  (loss of acetone)
COCN=C(C)C.O	54.7 ± 0.6	12.8 ± 0.6  (loss of water)
C=NC(C)(C)O.CO	58.4 ± 0.6	15.9 ± 0.6  (loss of methanol)
C=O.CNC(C)(C)O	69.3 ± 0.6	14.4 ± 0.6  (loss of formaldehyde)
C=C(C)O.COCN	74.5 ± 0.6	19.5 ± 0.6
C.COCNC(C)=O	79.8 ± 0.6	-6.3 ± 0.6  (loss of methane)


Start: CC(N)(Cl)C1=CN1
C/C(N)=C1C=N/1.Cl	17.1 ± 0.5	0.0 ± 0.5  (loss of hydrogen chloride)
C/C(Cl)=C1C=N/1.N	64.7 ± 2.1	-1.8 ± 0.5  (loss of ammonia)


Start: CCNCC(CC)N=S
CCC1CN(CC)SN1	34.9 ± 2.1	-19.7 ± 2.1
CC/[NH+]=C/C(CC)N[S-]	36.0 ± 2.1	2.6 ± 2.1  ([1,3] hydrogen shift)
C=C.CCNC/C=N\S	44.6 ± 2.1	13.4 ± 2.1  (loss of ethylene)
CCNC/C(CC)=N\S	55.5 ± 2.1	-17.4 ± 2.1  ([1,3] hydrogen shift)


Start: CC(F)=C=C=C(C)[SiH3]
CC1=C(/C=C(\C)F)[SiH2]1	50.1 ± 0.6	-12.5 ± 0.6
C=C=C=C=C(C)[SiH3].F	70.1 ± 0.6	21.7 ± 0.6  (loss of hydrogen fluoride)


Start: CP(C)(=O)CCc1ccccc1
C=P(C)(O)CCc1ccccc1	57.6 ± 0.8	36.5 ± 0.8  ([1,3] hydrogen shift)
CP(C)(O)=CCc1ccccc1	59.9 ± 0.8	37.6 ± 0.8  ([1,3] hydrogen shift)
C.C=[P+]([O-])CCc1ccccc1	96.5 ± 0.8	43.3 ± 0.8  (loss of methane)


Start: CP(C)(=O)CC=O
CP(C)(=O)/C=C\O	45.9 ± 0.5	-2.0 ± 0.5  ([1,3] hydrogen shift)
C=P(C)(C)OC=O	48.2 ± 0.5	29.2 ± 0.5  ([1,3] shift of a group)
CP(C)(O)=CC=O	49.0 ± 0.5	21.6 ± 0.5  ([1,3] hydrogen shift)
C=CO.C=[P+](C)[O-]	56.9 ± 0.5	53.3 ± 0.5
C=P(C)(O)CC=O	57.4 ± 0.5	36.1 ± 0.5  ([1,3] hydrogen shift)
C=P1(C)CC(O)O1	62.9 ± 0.5	45.5 ± 0.5